Computed reactions and their energies (electronic energies, gas phase; reactants and products apart)

Start: N=C1C=NC=N1.S=CC#CCl

| product | reaction energy (kcal/mol) |
|---|---|
| N=C1[C@H]2N=CN1[C@H](C#CCl)S2 | -10.8 ± 0.8 |
| N=C1N=CN2SC=C=C(Cl)C12 | -20.6 ± 0.8 |
| N=C1N=CN2C(Cl)=C=CSC12 | -27.2 ± 0.8 |
| [S-]C=C=C(Cl)/[NH+]=C1\C=NC=N1 | -3.0 ± 2.1 |
| N=C1C=NC2C(Cl)=C=CSN12 | -20.3 ± 0.8 |
| N=C1[C@H]2N=CN1S[C@@H]2C#CCl | -7.5 ± 0.8 |
| N=C1C2N=CN1C(Cl)=C2C=S | -27.9 ± 0.8 |


Start: CC(=N)N1N=CC1(C)C

| product | reaction energy (kcal/mol) |
|---|---|
| CC(=N)/N=N/C=C(C)C | -5.7 ± 0.6 |
| C#N.CC(=N)N=C(C)C | -17.4 ± 0.6 |
| C=C(C)/C=N\N=C(/C)N | -10.8 ± 0.6 |
| CC#N.CC1(C)CN=N1 | 10.2 ± 0.6 |
| CC#N.CC1(C)[CH-][NH+]=N1 | 37.9 ± 0.6 |
| C=C(N)N1N=CC1(C)C | 9.0 ± 0.6 |
| C=C=N.CC1(C)CN=N1 | 38.1 ± 0.6 |


Start: C#CC[C@H]1[C@H]2C=C[C@H]21

| product | reaction energy (kcal/mol) |
|---|---|
| C#CCC1C=CC=C1 | -46.8 ± 0.3 |
| C#C/C=C\C1C=CC1 | -20.5 ± 0.3 |
| C#CC/C=C1/C=CC1 | -19.0 ± 0.3 |
| C#CCCC1=CC=C1 | 15.0 ± 0.3 |


Start: COCC(=O)S.O=C1N[SiH2]1

| product | reaction energy (kcal/mol) |
|---|---|
| COCC(O)(S)OC1=N[SiH2]1 | 7.6 ± 0.7 |
| COCC(=O)N1[SiH2]C1=O.S | -1.6 ± 0.8 |


Start: O=CC1=COCC=C1

| product | reaction energy (kcal/mol) |
|---|---|
| C=CC=C(C=O)C=O | 6.1 ± 0.3 |
| O=CC1=CC=COC1 | -0.6 ± 0.3 |
| O=C[C@H]1[C@@H]2C=CO[C@H]12 | 14.3 ± 0.3 |
| O=CC1[C]OCC=C1 | 52.9 ± 0.3 |
| O=CC1=CC[C@H]2O[C@@H]12 | 12.6 ± 0.3 |


Start: C/C=C/C=N/C.N/N=C(/O)CCl

| product | reaction energy (kcal/mol) |
|---|---|
| C/C=C/C(NC)O/C(CCl)=N/N | -9.2 ± 0.8 |
| C/C=C/[C@H](NC)[C@@](O)(CCl)N=N | -3.1 ± 0.8 |
| CN=C=C[C@H](C)N(N)[C@H](O)CCl | 5.1 ± 0.8 |
| C/N=C/CC(C)N(N)/C(O)=C\Cl | -7.0 ± 0.8 |
| C/C=C/C(NC)N/N=C(/O)CCl | -10.1 ± 0.8 |


Start: CC=C=C(C)SC

| product | reaction energy (kcal/mol) |
|---|---|
| C=[S+][C-](C)/C=C\C | 19.9 ± 0.5 |
| C=S.CC#CCC | 27.8 ± 0.5 |
| C=CC#CC.CS | 24.0 ± 0.5 |
| C/C=C(\C)C(C)=S | -18.8 ± 0.5 |
| C.CC#CC(C)=S | 14.8 ± 0.5 |


Start: CC(=O)COP.Cl/C=C\C1CC1

| product | reaction energy (kcal/mol) |
|---|---|
| CC(=O)COPC(Cl)CC1CC1 | -26.9 ± 0.8 |


Start: COc1ccc([C@@H]2[C@H]3C=C[C@H]32)cc1

| product | reaction energy (kcal/mol) |
|---|---|
| COc1ccc(C2C=CC=C2)cc1 | -45.0 ± 0.5 |
| COc1ccc(C2=CCC=C2)cc1 | -49.8 ± 0.5 |


Start: CC(C)[C@]1(N)C(N)=C2C[C@H]21

| product | reaction energy (kcal/mol) |
|---|---|
| CC(C)/C(N)=C/CC#CN | -36.5 ± 0.7 |
| CC(C)/C(N)=C\CC#CN | -33.4 ± 0.7 |
| CC(C)/C(N)=C(/N)C1=CC1 | -27.3 ± 0.7 |


Start: CC(C)(C#N)C(C)(C)/C=C/N

| product | reaction energy (kcal/mol) |
|---|---|
| CC(C)=C=NC(N)C=C(C)C | 29.2 ± 0.8 |
| C=C(C)C#N.CC(C)=CCN | 26.9 ± 0.8 |
| C=C(C)/C=C/N.CC(C)=C=N | 44.7 ± 0.8 |
| CC(C)(C#N)C(C)(C)CC=N | -0.6 ± 0.8 |
| CC(C)(C#N)C(C)(C)/[C-]=C/[NH3+] | 67.8 ± 0.8 |


Start: O=C(/C=C\O)Cc1ccco1

| product | reaction energy (kcal/mol) |
|---|---|
| O=C/C=C(\O)Cc1ccco1 | 1.2 ± 0.4 |
| C=C1OC=C[C@H]1[C@H](O)C=C=O | 32.9 ± 0.5 |
| O=CC/C(O)=C\c1ccco1 | 10.8 ± 0.4 |